Calculated reaction energies (gas phase, no zero-point energy; reactants and products apart; closed-shell steps only; from a machine-learned potential, ±0.6 kcal/mol)

Reactions of C=C(C)[C@@H]1C[C@]1(C)C#N

| product | reaction energy (kcal/mol) |
|---|---|
| CC1=C=NCC(C)=CC1 | 25 |
| C=C1CC(=N)[C@@]2(C)C[C@@H]12 | -1 |

Reactions of C=COC.CC(=O)/C=C/N(C)C

| product | reaction energy (kcal/mol) |
|---|---|
| COC(C)OC(C)=C=CN(C)C | 11 |

Reactions of N=C1OCNCO1

| product | reaction energy (kcal/mol) |
|---|---|
| O=C1NCNCO1 | -22 |
| C=O.N=C1NCO1 | 32 |

Reactions of C[C@@H]1CC[C@H](C=S)C1

| product | reaction energy (kcal/mol) |
|---|---|
| C=CC(C)C/C=C\S | 17 |
| S[C@H]1C[C@@H]2CC[C@H]1C2 | -12 |